[3+2] cycloaddition: 6 computed examples (gas phase, electronic energies; relative to separate molecules; ±0.7 kcal/mol)

(barrier, reaction energy; kcal/mol)
C=[O+][O-].CC(C)CC(=O)F | CC(C)CC1(F)COOO1 | 27.4 | 9.0
C=[O+][O-].CC(=O)F | CC1(F)OCOO1 | -4.0 | -45.7
C#CCC(=O)F.O=[O+][O-] | O=C(F)CC1=COOO1 | 8.0 | -63.9
CC(=O)CCC(=O)F.[N-]=[N+]=N | CC1(CCC(=O)F)NN=NO1 | 25.0 | 7.5
C#CCC(=O)F.C=[N+](C)[O-] | CN1CC=C(CC(=O)F)O1 | 10.8 | -48.6
N#CCC(=O)F.[N-]=[N+]=N | O=C(F)Cc1nn[nH]n1 | 32.2 | -27.2